Loss of methane, calculated barrier and reaction energy (electronic energies, gas phase; products apart; closed-shell steps only)

barrier, reaction energy in eV
- CS/C(C)=C(\O)C(C)(N)N → C.CC(=S)C(=O)C(C)(N)N: 2.64 ± 0.03, 0.39 ± 0.03
- CCC(O)=C(N)N → C.C=C(O)C(=N)N: 2.93 ± 0.02, 0.14 ± 0.02
- CC1CC(C)(C)CN1 → C.CC1(C)CC=NC1: 3.60 ± 0.09, 0.50 ± 0.02
- CS/C(C)=C(\O)C(C)(N)N → C.C=C(SC)C(O)=C(N)N: 3.68 ± 0.03, 0.68 ± 0.03
- C[C@@]1(N)CC(=O)[C@](O)(C=N)C1 → C.N=CC1(O)CC(=N)CC1=O: 3.81 ± 0.09, 0.67 ± 0.03
- CC1(S)NSCO1 → C.S=C1NSCO1: 3.96 ± 0.09, 0.41 ± 0.02
- CC(O)(Cl)CS → C.O=C(Cl)CS: 3.98 ± 0.02, 0.49 ± 0.02
- CCCCN(CC)/N=C(\C)P → C.CCCCN(CC)N=C=P: 4.00 ± 0.03, 0.79 ± 0.03
- CCC[C@@H](C)[C@@](Cl)(CC)OC → C.CC/C=C/C(Cl)(CC)OC: 4.05 ± 0.09, 0.86 ± 0.03
- CCC(=N)C(C)=N → C.CCC(=N)C#N: 4.43 ± 0.02, 0.43 ± 0.02
- CC(=N)C(O)(F)F → C.N#CC(O)(F)F: 4.57 ± 0.02, 0.88 ± 0.02
- C/C(N)=C/[SiH2]N → C.N=C=C[SiH2]N: 4.58 ± 0.02, 1.08 ± 0.02